Calculated reactions (electronic energies, gas phase; relative to the pair in contact; products in contact; machine-learned potential, ±0.8 kcal/mol)

C(Cc1cccc[cH:3]1)=[C:1]=[O:2].[Cl-] → C1=[C:1]([OH:2])[c:3]2ccccc2C1.[Cl-] (exchange): broken C3–H4; formed C1–C3, O2–H4; barrier 38.8 kcal/mol; ΔE = -25.2 kcal/mol